Computed reactions, easiest found (gas phase, electronic energies; reactants and products apart; closed-shell steps only; machine-learned potential)

# CCCOC=O.[SiH3]NC1CO1

| product | barrier (kcal/mol) | reaction energy (kcal/mol) | kind |
|---|---|---|---|
| CCCOCO[SiH2]NC1CO1 | 30.5 ± 0.8 | -31.5 ± 0.8 | addition |
| CCCO.O=CN([SiH3])C1CO1 | 46.6 ± 0.8 | 2.4 ± 0.8 |  |

# NC(O)(CCl)OC(=S)CF

| product | barrier (kcal/mol) | reaction energy (kcal/mol) | kind |
|---|---|---|---|
| NC(=O)CCl.O=C(S)CF | 3.6 ± 0.7 | -6.7 ± 0.7 |  |

# C=CC(C)Br.CBC

| product | barrier (kcal/mol) | reaction energy (kcal/mol) | kind |
|---|---|---|---|
| CB(C)CCC(C)Br | 1.2 ± 0.6 | -34.0 ± 0.6 | addition |
| CB[C@@H](CC)[C@@H](C)Br | 20.3 ± 0.6 | -21.4 ± 0.6 |  |
| CBC[C@@H](C)[C@H](C)Br | 24.0 ± 0.6 | -23.0 ± 0.6 |  |
| C.C=CC(Br)CBC | 36.6 ± 0.6 | -1.4 ± 0.6 |  |

# Cc1ccc(CCBr)cc1

| product | barrier (kcal/mol) | reaction energy (kcal/mol) | kind |
|---|---|---|---|
| Br.C=Cc1ccc(C)cc1 | 59.1 ± 0.7 | 19.5 ± 0.7 | loss of hydrogen bromide |
| C=CBr.Cc1ccccc1 | 91.8 ± 2.1 | 28.6 ± 0.7 |  |

# CC#C/C(C)=C(\CC)CF

| product | barrier (kcal/mol) | reaction energy (kcal/mol) | kind |
|---|---|---|---|
| CC=C=C(C)/C(=C\C)CF | 53.3 ± 0.7 | 2.2 ± 0.7 | [1,5] hydrogen shift |
| C=C(C#CC)C(=C)CC.F | 59.6 ± 0.8 | 10.3 ± 0.7 | loss of hydrogen fluoride |
| CC=C=C(C)C1(CF)CC1 | 68.3 ± 2.1 | 9.2 ± 0.7 |  |
| C=C(CF)C(C)=C=C(C)C | 81.3 ± 0.7 | -1.8 ± 0.7 | [1,5] shift of a group |

# COC(=O)C(Br)COC(C)=O

| product | barrier (kcal/mol) | reaction energy (kcal/mol) | kind |
|---|---|---|---|
| C=C(Br)C(=O)OC.CC(=O)O | 45.9 ± 0.8 | 15.7 ± 0.8 | loss of acetic acid |
| C=C(O)OCC(Br)C(=O)OC | 76.2 ± 0.8 | 26.0 ± 0.8 | [1,3] hydrogen shift |
| C=C=O.COC(=O)C(Br)CO | 78.0 ± 0.8 | 38.0 ± 0.8 | loss of ketene |
| CC(=O)OCC(Br)=C=O.CO | 81.7 ± 0.8 | 46.6 ± 0.8 | loss of methanol |